Easiest reactions found, calculated (electronic energies, gas phase; reactants and products apart; closed-shell steps only)

reaction, barrier, reaction energy (kcal/mol)
S[C@H]1CC(Cl)=N[C@H]1S>>[S-][C@@H]1[NH+]=C(Cl)C[C@@H]1S,35.2 ± 0.6,22.0 ± 0.6
S[C@H]1CC(Cl)=N[C@H]1S>>S.SC1C=NC(Cl)=C1,51.0 ± 0.6,22.1 ± 0.6
S[C@H]1CC(Cl)=N[C@H]1S>>S[C@@H]1N[C@@]2(Cl)C[C@@H]1S2,55.1 ± 0.6,14.9 ± 0.6
S[C@H]1CC(Cl)=N[C@H]1S>>S.SC1C=CC(Cl)=N1,69.4 ± 0.6,17.3 ± 0.6
S[C@H]1CC(Cl)=N[C@H]1S>>S[C@H]1C[C@H](Cl)N2S[C@@H]12,69.5 ± 2.1,15.6 ± 0.6
C=CNP.CCNPCBr>>CCNP(CBr)CCNP,40.6 ± 0.7,-23.4 ± 0.7
C=CNP.CCNPCBr>>CCN(PCBr)C(C)NP,51.6 ± 0.8,-14.3 ± 0.7
C=C(CP)C(C)O>>C[C@H](O)[C@]1(C)CP1,59.0 ± 0.5,-6.2 ± 0.5
C=C(CP)C(C)O>>CC(=O)C(C)CP,65.7 ± 0.5,-14.3 ± 0.5
C=C(CP)C(C)O>>C[C@H]1O[C@]1(C)CP,67.1 ± 0.5,6.6 ± 0.5
C=C(CP)C(C)O>>C[C@H]1O[C@@]1(C)CP,67.1 ± 0.5,6.4 ± 0.5
C=C(CP)C(C)O>>C=CC(=C)CP.O,73.3 ± 0.5,11.3 ± 0.5
C=C(CP)C(C)O>>C=C(C)C(C)OP,85.5 ± 0.6,-3.7 ± 0.5
C=C(CP)C(C)O>>C=CCP.CC=O,91.2 ± 0.5,15.3 ± 0.5